Lowest calculated barriers found (gas phase, electronic energies; products apart; machine-learned potential, ±0.4 kcal/mol)

**CNSCCCl**
- CN.S=CCCl: Ea = 51.1 kcal/mol; ΔE = +15.4 kcal/mol  (loss of methylamine)
- C=C.CNSCl: Ea = 56.2 kcal/mol; ΔE = +19.1 kcal/mol  (loss of ethylene)
- C=CCl.CNS: Ea = 61.0 kcal/mol; ΔE = +26.0 kcal/mol
- C=CSNC.Cl: Ea = 61.1 kcal/mol; ΔE = +18.7 kcal/mol  (loss of hydrogen chloride)
- C=N.SCCCl: Ea = 82.9 kcal/mol; ΔE = +11.3 kcal/mol